Calculated reaction path (gas phase, no zero-point energy; ±2 kJ/mol)

CC(C)NC1=CC1C → C/C=C/[C]NC(C)C (ring opening)

21
reactant, positions in Å
C -1.32 0.09 1.93
C 0.05 0.48 1.39
C 0.56 1.75 2.02
N -0.04 0.68 -0.06
C -0.27 -0.39 -0.86
C -0.67 -1.62 -1.04
C -0.23 -0.85 -2.27
C 1.08 -1.14 -2.97
H -2.02 0.92 1.79
H -1.71 -0.78 1.43
H -1.25 -0.13 3.00
H 0.75 -0.34 1.59
H -0.12 2.58 1.82
H 1.55 2.02 1.64
H 0.64 1.63 3.10
H 0.62 1.34 -0.44
H -1.08 -2.53 -0.67
H -1.01 -0.47 -2.94
H 1.46 -0.26 -3.50
H 1.83 -1.46 -2.24
H 0.96 -1.94 -3.71

21
transition state, 149 kJ/mol above the reactant
C -1.23 0.05 2.29
C 0.03 0.40 1.52
C 0.57 1.77 1.90
N -0.19 0.37 0.07
C -0.53 -0.74 -0.56
C -0.89 -1.49 -1.60
C -0.12 -0.71 -2.50
C 1.20 -1.16 -3.05
H -2.00 0.81 2.11
H -1.62 -0.91 1.95
H -1.04 -0.00 3.36
H 0.79 -0.36 1.74
H -0.17 2.54 1.67
H 1.48 1.99 1.36
H 0.77 1.82 2.96
H -0.31 1.27 -0.37
H -1.22 -2.52 -1.62
H -0.42 0.32 -2.67
H 1.53 -0.53 -3.88
H 1.98 -1.12 -2.28
H 1.15 -2.20 -3.39

21
product, -7 kJ/mol relative to the reactant
C -1.79 0.37 2.27
C -0.33 0.25 1.84
C 0.40 1.58 1.95
N -0.26 -0.23 0.46
C 0.30 -1.35 0.10
C 0.33 -1.52 -1.35
C 0.82 -0.61 -2.20
C 1.03 -0.84 -3.66
H -2.32 1.07 1.63
H -2.28 -0.60 2.20
H -1.85 0.73 3.29
H 0.17 -0.51 2.42
H -0.07 2.34 1.33
H 1.44 1.47 1.65
H 0.38 1.93 2.98
H -0.68 0.39 -0.24
H 0.07 -2.51 -1.72
H 1.16 0.34 -1.80
H 0.54 -0.07 -4.26
H 2.09 -0.81 -3.92
H 0.64 -1.81 -3.96

Bond lengths, start to saddle to product (Å; atoms in order): C5–C7 1.49, 1.98, 2.48


C[C@H]1C(Cl)=C(Cl)S[C@H]1C → C=C[C@@H](C)[C@H](Cl)C(=S)Cl

17
reactant, positions in Å
C -1.08 -0.52 -1.69
C -0.40 -0.88 -0.38
S -1.59 -0.83 1.02
C -0.26 -0.55 2.12
Cl -0.52 -0.69 3.80
C 0.88 -0.18 1.52
Cl 2.32 0.21 2.36
C 0.77 0.02 0.04
C 0.57 1.50 -0.27
H -1.89 -1.23 -1.90
H -0.36 -0.58 -2.50
H -1.50 0.48 -1.66
H -0.04 -1.91 -0.42
H 1.68 -0.33 -0.46
H -0.37 1.86 0.15
H 1.38 2.08 0.18
H 0.57 1.69 -1.34

17
transition state, 288 kJ/mol above the reactant
C -1.46 0.51 -0.84
C -0.70 -0.75 -0.67
S -1.48 -1.65 0.78
C -0.56 -0.74 1.91
Cl -1.19 -0.46 3.47
C 0.20 0.23 1.19
Cl 1.31 1.24 2.09
C 0.69 -0.42 -0.11
C 1.53 0.49 -0.99
H -2.53 0.47 -0.95
H -0.96 1.35 -1.30
H -0.69 0.91 0.68
H -0.70 -1.45 -1.51
H 1.23 -1.34 0.11
H 1.09 1.47 -1.11
H 2.52 0.61 -0.55
H 1.65 0.04 -1.98

17
product, 81 kJ/mol relative to the reactant
C -1.83 0.33 -0.90
C -0.67 -0.25 -1.17
S -0.85 -2.31 1.69
C -0.69 -0.73 1.87
Cl -1.62 0.17 3.03
C 0.27 0.16 1.11
Cl 1.76 0.19 2.11
C 0.57 -0.28 -0.31
C 1.65 0.58 -0.96
H -2.64 0.31 -1.62
H -2.04 0.82 0.05
H -0.10 1.19 1.12
H -0.54 -0.72 -2.14
H 0.92 -1.32 -0.26
H 1.36 1.63 -0.94
H 2.61 0.47 -0.45
H 1.78 0.29 -2.00

Changing bonds at start, saddle and product (Å; atoms numbered as listed): C1–H12 1.09, 1.75, 2.80; C2–S3 1.83, 1.88, 3.54; C6–H12 4.03, 1.23, 1.09